Easiest reactions found, calculated (gas phase, electronic energies; relative to separate molecules; ±0.8 kcal/mol)

Start: C=C(F)N=O.OC/C=C(\F)Br

| product | reaction energy (kcal/mol) | barrier (kcal/mol) |
|---|---|---|
| OC[C@@H]1ON=C(F)C[C@@]1(F)Br | -54.0 | 19.0 |
| O/N=C(/F)COC/C=C(\F)Br | -27.9 | 22.0 |